Easiest reactions found, calculated (electronic energies, gas phase; relative to the pair in contact; products in contact; closed-shell steps only; ±1.1 kcal/mol)

Start: O=C(O)Cc1ccc(C(F)(F)F)cc1.[Cl-]

| product | barrier (kcal/mol) | reaction energy (kcal/mol) | kind |
|---|---|---|---|
| Cl.[O-]/C(O)=C\c1ccc(C(F)(F)F)cc1 | 58.7 | +27.1 |  |

Start: C=[N+]([O-])[O-].COc1ccc(CC(=O)F)cc1

| product | barrier (kcal/mol) | reaction energy (kcal/mol) | kind |
|---|---|---|---|
| [C-]#[O+].[CH2-][N+](=O)OCc1ccc(OC)cc1.[F-] | 61.4 | +30.9 | loss of fluoride |